Computed activation energies (electronic energies, gas phase; relative to separate molecules; closed-shell steps only)

reaction, barrier (kJ/mol)
O=C1CC=C1Br>>C=CC(Br)=C=O,124 ± 2
O=C1CC=C1Br>>O=C=C/C=C/Br,330 ± 2
O=C1CC=C1Br>>OC1=CC=C1Br,398 ± 2
O=C1CC=C1Br>>O=C1[C@@H]2C[C@]12Br,401 ± 9
C=C1C2N(O)SSN12>>C=C(/C=[N+](/O)[S-])N=S,59 ± 2
C=C1C2N(O)SSN12>>C=C1C=NS[S+]=N1.[OH-],172 ± 9
B[C@@H]1C(=O)[C@@H]1OC>>B=CC(C=O)OC,58 ± 2
B[C@@H]1C(=O)[C@@H]1OC>>BOC1=CC1OC,76 ± 2
B[C@@H]1C(=O)[C@@H]1OC>>C/[O+]=C1/C=C[BH2-]O1,99 ± 2
B[C@@H]1C(=O)[C@@H]1OC>>B/C=C(\C=O)OC,175 ± 2
CC(N)(CO)CCCN>>CC([NH3+])([CH-]O)CCCN,303 ± 3
CC(N)(CO)CCCN>>C=C(CO)CCCN.N,305 ± 3
CC(N)(CO)CCCN>>CC(=N)CCCN.CO,345 ± 9
CC(N)(CO)CCCN>>CC(=N)CO.CCCN,431 ± 3
CC(N)(CO)CCCN>>C.N=C(CO)CCCN,433 ± 3
C/C(Br)=C(/S)C(=N)/C(C)=C/N>>C/C(Br)=C1/S[C@@H](N)[C@H](C)C1=N,171 ± 3
C#CN(C)OC(C)NC>>CC=O.CN=C=CNC,112 ± 3
C#CN(C)OC(C)NC>>C=C=NC.CNC(C)=O,124 ± 3
C#CN(C)OC(C)NC>>CC1ON(C)[C]CN1C,259 ± 3
C/C=C\C(=O)F.O=C1N=CC1O>>C=C[C@@H](C(=O)F)[C@H]1NC(=O)[C@H]1O,115 ± 4
C/C=C\C(=O)F.O=C1N=CC1O>>CC(CC(=O)F)N1C=C(O)C1=O,144 ± 4
CCP1CCC=C1SC>>CCP1C[C@@H]2C[C@@]21SC,322 ± 9
CCP1CCC=C1SC>>C[SH+][C-]1C2CCP1CC2,364 ± 3
CCP1CCC=C1SC>>C/C=C\C(=P/CC)SC,379 ± 3
CO/N=C1\C=COC1>>CONc1ccoc1,301 ± 2
CCC1(C=S)CN=C1C>>C=N/C(C)=C(/C=S)CC,143 ± 3
CCC1(C=S)CN=C1C>>C=C(C=S)CC.CC#N,181 ± 3
CCC1(C=S)CN=C1C>>CC#[N+]C/C(=C\[S-])CC,187 ± 9
CCC1(C=S)CN=C1C>>C=C.CC1=NC/C1=C/S,207 ± 3
CCC1(C=S)CN=C1C>>CC[C@@]12C=N[C@]1(C)SC2,241 ± 3
CCC1(C=S)CN=C1C>>C=C1NCC1(C=S)CC,321 ± 3
C=C1[C@@H](C)C[C@H]2N[C@]1(C)N2N>>CC1=C(C)[C@@H](C)C[C@H](N=N)N1,178 ± 3
C=C1[C@@H](C)C[C@H]2N[C@]1(C)N2N>>C=C(/C(C)=N/N)C(C)CC=N,188 ± 9
C=C1[C@@H](C)C[C@H]2N[C@]1(C)N2N>>C=C(C(C)=N)C(C)C/C=N/N,207 ± 3
C=C1[C@@H](C)C[C@H]2N[C@]1(C)N2N>>C=C(/C(C)=N\N)C(C)CC=N,267 ± 3
C#CC1CC1.CNC(S)C=O>>CNC(S)COC=C=C1CC1,206 ± 3
C#CC1CC1.CNC(S)C=O>>CNC(S)C(=O)/C=C/C1CC1,211 ± 3
C#CC1CC1.CNC(S)C=O>>CNC(C=O)S/C=C/C1CC1,250 ± 3
C#CC1CC1.CNC(S)C=O>>C=C(SC(C=O)NC)C1CC1,253 ± 3